Calculated reactions, lowest barriers found (gas phase, electronic energies; relative to separate molecules; ±0.8 kcal/mol)

product, barrier, reaction energy (kcal/mol)

CC(=O)P(C)O.ClC1=CC12CS2
C=C(O[C@H]1[C@H](Cl)[C@]12CS2)P(C)O	34	-25  (addition)
CC(=O)P(C)O[C@H]1[C@H](Cl)[C@]12CS2	48	-34  (addition)
CC(=O)P(C)O[C@]1(Cl)C[C@@]12CS2	49	-37  (addition)
CC(=O)P(C)O[C@H]1[C@H](Cl)[C@@]12CS2	50	-33  (addition)